Substitution at oxygen, calculated (electronic energies, gas phase; reactants and products apart; closed-shell steps only; ±0.6 kcal/mol)

(reaction energy; kcal/mol)
- C=C/C=N\C.C=[O+][O-] → C=C/C=[N+](\C)[O-].C=O: -62
- C/N=C/S(C)=O.C=P → C/N=C/SC.C=[PH+][O-]: -36
- C=NC.C=[O+][O-] → C=O.C=[N+](C)[O-]: -60
- C=NCSC.C=[N+](C)[O-] → C=NC.C=NCS(C)=O: -18
- C#[N+][O-].C=NCC1CC1 → C#N.C=[N+]([O-])CC1CC1: -20
- C#[N+][O-].C=NCS(C)=O → C#N.C=[N+]([O-])CS(C)=O: -17
- C=NCS(C)(=O)=O.P → C=NCS(C)=O.O=[PH3]: -1
- C/N=C/C(N)=O.C=[N+](C)[O-] → C/N=C/C(=[NH2+])O[O-].C=NC: 56